Easiest reactions found, calculated (gas phase, electronic energies; closed-shell steps only; from a machine-learned potential)

reaction, reaction energy, barrier (kJ/mol)
C[C@@H]1C[C@H]2N=C(Cl)S[C@H]2P1>>C[C@@H]1C[C@H]2N=C(Cl)[PH]13S[C@H]23  205 ± 3  258 ± 3
C[C@@H]1C[C@H]2N=C(Cl)S[C@H]2P1>>C[C@@H]1C[C@@H](/N=C(\S)Cl)C=P1  93 ± 3  278 ± 3
C[C@@H]1C[C@H]2N=C(Cl)S[C@H]2P1>>CC1C/C(=N/C(=S)Cl)CP1  56 ± 3  282 ± 3
C[C@@H]1C[C@H]2N=C(Cl)S[C@H]2P1>>C=C(C)P[C@H]1C=N[C@H](Cl)S1  108 ± 3  308 ± 9
C[C@@H]1C[C@H]2N=C(Cl)S[C@H]2P1>>C[C@@H]1C[C-]2[NH+]=C(Cl)S[C@H]2P1  191 ± 3  325 ± 3
C[C@@H]1C[C@H]2N=C(Cl)S[C@H]2P1>>C[C@@H]1C[C@@H]2[C@@H](S)P1N2[C]Cl  202 ± 3  360 ± 9
C[C@@H]1C[C@H]2N=C(Cl)S[C@H]2P1>>C[C@@H]1C[C@@H](/N=C/Cl)C(=S)P1  94 ± 3  403 ± 9